Hydrogen shift, calculated (gas phase, no zero-point energy; closed-shell steps only; machine-learned potential, ±0.6 kcal/mol)

reaction energy, barrier in kcal/mol
C#CC1(C)CC(Cl)(Cl)O1>>C#CC1(C)[CH-]C(Cl)(Cl)[OH+]1  82.9  96.9
CC(=O)[C@]1(C)BCO[C@@H](C)O1>>CC(=O)C1(C)[BH2-]COC(C)=[O+]1  6.7  28.2
C=C(Cl)[C@H]1OC[C@@H]1C>>C=C(Cl)C1[OH+]C[C-]1C  90.3  92.0
O=C1NCCN(S)C1Cl>>[O-]C1=NCC[NH+](S)C1Cl  58.6  68.1